Computed barriers and reaction energies (gas phase, electronic energies; relative to separate molecules; products apart, ions in contact; from a machine-learned potential)

NN1[PH:1][CH:2]1N[SiH3] → NN([PH-:1])/[CH:2]=[NH+]/[SiH3] (ring opening): broken P1–C2; ΔE -2.3 ± 0.4 kcal/mol; Ea = 17.3 ± 0.5 kcal/mol

[SiH3]N[CH:3]1P[N:2]1[NH2:1] → [SiH3]N[CH2:3]P[N:2]=[NH:1] (rearrangement): broken N1–H4, N2–C3; formed C3–H4; ΔE -4.1 ± 0.4 kcal/mol; Ea = 37.4 ± 0.4 kcal/mol

N[N:1]1P[CH:2]1[NH:3][SiH3] → N[NH:1]P/[CH:2]=[N:3]/[SiH3] (rearrangement): broken N1–C2, N3–H4; formed N1–H4; ΔE -7.8 ± 0.4 kcal/mol; Ea = 42.6 ± 0.4 kcal/mol

NN1[PH:1][CH:2]1[NH:3][SiH3:4] → NN([PH:1][SiH3:4])[CH:2]=[NH:3] (rearrangement): broken P1–C2, N3–Si4; formed P1–Si4; ΔE -9.0 ± 0.4 kcal/mol; Ea = 44.5 ± 0.4 kcal/mol

OC(O)C[CH:1]([OH:2])[SH:3] → OC(O)C[CH:1]=[S:3].[OH2:2] (loss of water): broken C1–O2, S3–H4; formed O2–H4; ΔE 15.9 ± 0.5 kcal/mol; Ea = 44.4 ± 0.5 kcal/mol

OC(S)C[CH:2]([OH:1])[OH:3] → OC(S)C[CH:2]=[O:1].[OH2:3] (loss of water): broken O1–H4, C2–O3; formed O3–H4; ΔE 13.2 ± 0.5 kcal/mol; Ea = 49.6 ± 0.5 kcal/mol

OC(O)[CH2:1][CH:2](O)[SH:3] → OC(O)/[CH:1]=[CH:2]/O.[SH2:3] (loss of hydrogen sulfide): broken C1–H4, C2–S3; formed S3–H4; ΔE 23.2 ± 0.5 kcal/mol; Ea = 66.4 ± 0.5 kcal/mol

OC(S)[CH2:3][CH:1](O)[OH:2] → OC(S)/[CH:3]=[CH:1]/O.[OH2:2] (loss of water): broken C1–O2, C3–H4; formed O2–H4; ΔE 21.9 ± 0.5 kcal/mol; Ea = 74.9 ± 0.5 kcal/mol

OC(O)[CH2:1][CH:2](S)[OH:3] → OC(O)/[CH:1]=[CH:2]/S.[OH2:3] (loss of water): broken C1–H4, C2–O3; formed O3–H4; ΔE 17.6 ± 0.5 kcal/mol; Ea = 75.8 ± 0.5 kcal/mol

OC(O)[CH2:1][CH:2](O)[SH:3] → OC(O)[CH3:1].O[CH:2]=[S:3] (fragmentation): broken C1–C2, S3–H4; formed C1–H4; ΔE 12.2 ± 0.5 kcal/mol; Ea = 79.8 ± 0.5 kcal/mol

O=C(OF)S[N:1]1[CH:2]2[CH2:3][N:4]12 → O=C(OF)S/[N:1]=[CH:2]/[N:4]=[CH2:3] (rearrangement): broken N1–N4, C2–C3; ΔE -52.8 ± 0.6 kcal/mol; Ea = 11.2 ± 2.1 kcal/mol

O=[C:1]([O:2][F:3])[S:4]N1C2CN21 → C1C2N1[N+]2=[S:4].O=[C:1]=[O:2].[F-:3] (fragmentation): broken C1–S4, O2–F3; ΔE -4.4 ± 2.1 kcal/mol; Ea = 16.3 ± 2.1 kcal/mol

C[N:4]=[C:5](F)F.[OH+]=[CH:3]C([S-])=[C:2]=[O:1] → C[NH:4][C:5](F)(F)[O:1][C:2]1=[C:3](O)C1=S (two become one): broken C3–H6; formed O1–C5, C2–C3, H6–N4; ΔE 1.9 ± 0.8 kcal/mol; Ea = 50.8 ± 0.8 kcal/mol